Calculated reaction path (gas phase, electronic energies; machine-learned potential, ±0.6 kcal/mol)

C/C=C(/PC)C(C)=O → C=C/C(PC)=C(/C)O ([1,5] hydrogen shift)

Reactant (Å):
C -0.305 2.056 1.802
C 0.517 1.374 0.756
C 0.291 0.180 0.179
P 1.495 -0.588 -0.963
C 0.537 -0.506 -2.538
C -0.922 -0.627 0.523
C -0.750 -2.120 0.657
O -2.006 -0.102 0.683
H 0.347 2.454 2.580
H -0.837 2.900 1.362
H -1.047 1.399 2.245
H 1.415 1.905 0.454
H 2.271 0.576 -1.151
H 1.187 -0.790 -3.365
H -0.279 -1.226 -2.496
H 0.125 0.484 -2.720
H -0.435 -2.557 -0.291
H 0.037 -2.342 1.379
H -1.691 -2.561 0.970

Transition state (Å), 32.1 kcal/mol above it:
C -0.544 2.144 1.423
C 0.429 1.421 0.704
C 0.226 0.135 0.185
P 1.493 -0.723 -0.804
C 0.913 -0.343 -2.514
C -0.808 -0.620 0.794
C -0.872 -2.114 0.652
O -1.656 -0.087 1.585
H -0.204 2.999 1.992
H -1.508 2.296 0.945
H -1.159 1.023 1.894
H 1.449 1.797 0.688
H 2.458 0.305 -0.714
H 1.692 -0.621 -3.223
H 0.035 -0.951 -2.726
H 0.656 0.706 -2.647
H -0.886 -2.396 -0.400
H 0.005 -2.581 1.096
H -1.771 -2.480 1.136

Product (Å), at 5.8 kcal/mol:
C -0.652 2.217 0.618
C 0.374 1.357 0.553
C 0.268 -0.092 0.302
P 1.280 -0.803 -1.028
C 0.796 0.268 -2.449
C -0.520 -0.879 1.070
C -0.716 -2.351 0.946
O -1.247 -0.396 2.111
H -0.486 3.269 0.802
H -1.673 1.891 0.463
H -1.073 0.551 2.184
H 1.382 1.747 0.659
H 2.473 -0.112 -0.705
H 1.493 0.098 -3.268
H -0.198 -0.027 -2.781
H 0.785 1.328 -2.201
H -0.110 -2.770 0.150
H -0.462 -2.829 1.892
H -1.768 -2.556 0.749

Bond lengths, start to saddle to product (Å; atoms in order): C1–H11 1.08, 1.36, 2.33; O8–H11 2.37, 1.26, 0.97